Calculated barriers (gas phase, no zero-point energy; closed-shell steps only; machine-learned potential)

CC1=[C:1](C)C(C)(C)[NH:2]N1>>CC1=[NH+][N-:2]C(C)(C)[CH:1]1C
broken N2–H3; formed C1–H3
barrier 53 ± 1 kcal/mol

CC1=C(C)[C:1](C)([CH3:2])[NH:3]N1>>Cc1[nH][n:3][c:1](C)c1C.[CH4:2]
broken C1–C2, N3–H4; formed C2–H4
barrier 74 ± 1 kcal/mol

CCOC([SH:1])=[C:2]=O>>CCOC(=[S:1])[CH:2]=O
broken S1–H3; formed C2–H3
barrier 44 ± 2 kcal/mol

CC[O:1][C:2](=C=O)[SH:3]>>CC[OH:1].O=C=[C:2]=[S:3]
broken O1–C2, S3–H4; formed O1–H4
barrier 46 ± 1 kcal/mol